Computed reactions, easiest found (gas phase, electronic energies; products apart, ions in contact; closed-shell steps only; ±0.6 kcal/mol)

Reactions of C[C@H](Br)[C@@H]1C=NC(C)(C)NN1
1. C/C=C1\C=NC(C)(C)[NH2+]N1.[Br-]; barrier 60.8 kcal/mol   reaction energy 8.8 kcal/mol  (loss of bromide)
2. C=C(C)NN[C@@H](C=N)[C@H](C)Br; barrier 71.6 kcal/mol   reaction energy 15.9 kcal/mol
3. C[C-](Br)C1C=NC(C)(C)N[NH2+]1; barrier 77.1 kcal/mol   reaction energy 61.4 kcal/mol  ([1,3] hydrogen shift)
4. C.CC1=NN[C@H]([C@H](C)Br)C=N1; barrier 111.2 kcal/mol   reaction energy 5.0 kcal/mol  (loss of methane)
Reactions of C=NNC(C)(O)OCC
1. C=NNC(C)=O.CCO; barrier 37.8 kcal/mol   reaction energy 2.8 kcal/mol  (loss of ethanol)
2. C=N/N=C(/C)O.CCO; barrier 44.5 kcal/mol   reaction energy 5.2 kcal/mol  (loss of ethanol)
3. C=N/N=C(\C)OCC.O; barrier 50.7 kcal/mol   reaction energy 5.5 kcal/mol  (loss of water)
4. C=C(O)OCC.CN=N; barrier 67.7 kcal/mol   reaction energy 27.3 kcal/mol
Reactions of C=C=C=C=NCC=C
1. C=C=C(C#N)CC=C; barrier 18.8 kcal/mol   reaction energy -35.8 kcal/mol  ([3,3] sigmatropic shift)
2. C=C=C.C=C=CC#N; barrier 46.1 kcal/mol   reaction energy 0.3 kcal/mol
3. C=C/C=N/C1=C=C1C; barrier 60.4 kcal/mol   reaction energy 13.4 kcal/mol